Easiest reactions found, calculated (gas phase, no zero-point energy; reactants and products apart; closed-shell steps only; ±0.03 eV)

CC(=O)OCC(N=O)c1ccco1
- CC(=O)OCC1=NO[C@H]2C=CO[C@@H]12: barrier 2.59 eV; ΔE = -0.56 eV
- CC(=O)OC/C(=N\O)c1ccco1: barrier 2.66 eV; ΔE = -0.73 eV
- CC(=O)OC/C(=N/O)c1ccco1: barrier 2.92 eV; ΔE = -0.85 eV
- CC(=O)OCC(=C=C/C=C\O)N=O: barrier 3.63 eV; ΔE = 1.33 eV

CC1=C(Cl)ON1.N/C=C1/CC1Br
- C[C@H]1NO[C@]1(Cl)[C@H](N)C1=C(Br)C1: barrier 1.84 eV; ΔE = -0.67 eV

N=C1NCNC1=C=O
- NC1=NCNC1=C=O: barrier 2.31 eV; ΔE = -0.19 eV
- C=NC(=C=O)C(=N)N: barrier 2.59 eV; ΔE = 0.08 eV
- C=NC(=N)C(N)=C=O: barrier 2.86 eV; ΔE = 0.56 eV
- N=C=NCNC=C=O: barrier 3.72 eV; ΔE = 0.69 eV

CCC(O)OC(C)(N)N
- CC(=N)N.CCC=O.O: barrier 1.26 eV; ΔE = 0.82 eV
- CC(=N)N.CCC(O)O: barrier 1.71 eV; ΔE = 0.38 eV
- CC(N)(N)O.CCC=O: barrier 2.17 eV; ΔE = 0.49 eV
- C=C(N)OC(O)CC.N: barrier 3.44 eV; ΔE = 0.85 eV